Computed reactions, easiest found (electronic energies, gas phase; reactants and products apart; closed-shell steps only)

CNCC(C)=S.[SH+]=CC=[B-]1CC1
- CC1=C[NH+](C)[B-]2(CC2)CC(S)S1: barrier 24 ± 1 kcal/mol, ΔE = -45 ± 1 kcal/mol
- CC/[B-](=C\C=[SH+])CNCC(C)=S: barrier 25 ± 1 kcal/mol, ΔE = -38 ± 1 kcal/mol


C#CC#CN
- C#CC=C=N: barrier 73 ± 1 kcal/mol, ΔE = -8 ± 1 kcal/mol
- C#CC1=[C-][NH2+]1: barrier 73 ± 1 kcal/mol, ΔE = +51 ± 1 kcal/mol


C=COCCCl.CC(O)(Cl)CS
- C[C@@H](OCCCl)SC[C@](C)(O)Cl: barrier 33 ± 1 kcal/mol, ΔE = -21 ± 1 kcal/mol
- CC(=O)CS.CC(Cl)OCCCl: barrier 36 ± 1 kcal/mol, ΔE = -9 ± 1 kcal/mol
- C[C@@H](OCCCl)O[C@](C)(Cl)CS: barrier 43 ± 1 kcal/mol, ΔE = -15 ± 1 kcal/mol
- C[C@@](O)(Cl)[C@H](S)CCOCCCl: barrier 95 ± 1 kcal/mol, ΔE = -18 ± 1 kcal/mol
- C=CO.C[C@@](O)(Cl)[C@H](S)CCCl: barrier 99 ± 2 kcal/mol, ΔE = -3 ± 1 kcal/mol


C=C(C)C#CC(=C)O
- C=C(C)C#CC(C)=O: barrier 59 ± 1 kcal/mol, ΔE = -10 ± 1 kcal/mol
- C=C=C=C=C(C)CO: barrier 92 ± 1 kcal/mol, ΔE = +22 ± 1 kcal/mol


C/C=C/N(C)C(C)N
- CC/C=N\C.CC=N: barrier 55 ± 1 kcal/mol, ΔE = +18 ± 1 kcal/mol
- C=CN.CC/C=N\C: barrier 57 ± 1 kcal/mol, ΔE = +21 ± 1 kcal/mol
- C/C=C/NC.CC=N: barrier 59 ± 1 kcal/mol, ΔE = +19 ± 1 kcal/mol
- C/C=C/NC.C=CN: barrier 70 ± 1 kcal/mol, ΔE = +22 ± 1 kcal/mol
- CC[C@@H]1N[C@H](C)N1C: barrier 84 ± 1 kcal/mol, ΔE = +8 ± 1 kcal/mol


C[C@@]1(O)C=C([C@H](S)CN)C1
- C=C(/C=C(\C)O)C(S)CN: barrier 30 ± 1 kcal/mol, ΔE = -9 ± 1 kcal/mol
- C=C(CC(C)=O)C(S)CN: barrier 71 ± 1 kcal/mol, ΔE = -18 ± 1 kcal/mol
- CC(=O)/C=C(\C)C(S)CN: barrier 74 ± 1 kcal/mol, ΔE = -20 ± 1 kcal/mol
- C.NCC(S)C1=CC(=O)C1: barrier 89 ± 1 kcal/mol, ΔE = +6 ± 1 kcal/mol